Calculated start, saddle point and product (gas phase, no zero-point energy; from a machine-learned potential, ±3 kJ/mol)

C[C@@H](O)[C@](N)(O)Cl → CC(O)C(N)=O.Cl (loss of hydrogen chloride)

15
reactant, positions in Å
C 0.4 0.5 -1.6
C 0.6 0.4 -0.1
O 0.6 1.6 0.6
C -0.3 -0.6 0.6
N -0.0 -0.8 1.9
O -0.4 -1.8 -0.0
Cl -2.1 0.2 0.4
H 1.2 1.2 -2.0
H -0.6 0.9 -1.8
H 0.5 -0.4 -2.1
H 1.6 -0.1 0.1
H -0.2 2.0 0.5
H 0.1 0.1 2.4
H -0.7 -1.4 2.4
H -0.9 -1.7 -0.9

15
transition state, 25 kJ/mol above the reactant
C 0.6 0.4 -1.6
C 0.7 0.4 -0.1
O 0.4 1.6 0.6
C -0.1 -0.7 0.6
N 0.1 -0.8 1.9
O -0.7 -1.7 -0.0
Cl -2.4 0.6 -0.1
H 1.2 1.2 -2.0
H -0.5 0.7 -1.9
H 0.8 -0.6 -2.0
H 1.7 0.1 0.2
H -0.5 1.7 0.4
H 0.5 -0.1 2.4
H -0.5 -1.5 2.4
H -1.4 -1.2 -0.5

15
product, -41 kJ/mol relative to the reactant
C 0.7 0.3 -1.3
C 0.6 0.5 0.2
O -0.1 1.7 0.5
C -0.1 -0.7 0.8
N 0.7 -1.5 1.5
O -1.3 -0.9 0.6
Cl -3.0 0.9 -0.9
H 1.2 1.2 -1.8
H -0.3 0.2 -1.8
H 1.3 -0.6 -1.5
H 1.6 0.7 0.6
H -0.9 1.7 0.0
H 1.6 -1.2 1.7
H 0.3 -2.3 1.9
H -2.4 0.1 -0.2

Changing bonds at start, saddle and product (Å; atoms numbered as listed): C4–Cl7 1.93, 2.73, 3.78; O6–H15 0.96, 1.00, 1.69; Cl7–H15 2.61, 2.09, 1.32


C=C(OC=O)/C(C)=N\C#C[SiH3] → CC1=C(OC=O)CC([SiH3])=C=N1 (ring closure (ring of 6))

20
reactant, positions in Å
C 0.1 -1.3 -0.7
C -0.9 -0.4 -0.6
O -2.2 -0.8 -1.0
C -2.5 -0.7 -2.3
O -1.7 -0.2 -3.2
C -0.8 1.0 -0.1
C -1.8 1.9 -0.6
N 0.1 1.4 0.7
C 1.1 0.7 1.2
C 2.1 0.1 1.7
Si 3.4 -0.7 2.6
H -0.1 -2.3 -1.1
H 1.1 -1.1 -0.4
H -3.5 -1.0 -2.5
H -1.9 2.0 -1.7
H -1.6 2.9 -0.2
H -2.8 1.6 -0.2
H 2.9 -1.4 3.7
H 4.4 0.3 3.0
H 4.1 -1.6 1.6

20
transition state, 152 kJ/mol above the reactant
C 0.3 -0.9 -0.1
C -0.7 0.0 -0.4
O -1.9 -0.5 -0.9
C -1.9 -1.2 -2.0
O -0.9 -1.4 -2.7
C -0.8 1.4 -0.0
C -1.8 2.3 -0.5
N -0.1 1.8 1.1
C 0.9 1.0 1.4
C 1.4 -0.2 1.5
Si 3.0 -1.1 1.8
H -0.0 -1.9 -0.0
H 1.3 -0.8 -0.6
H -2.9 -1.5 -2.2
H -1.8 2.4 -1.6
H -1.8 3.2 -0.0
H -2.8 1.8 -0.3
H 2.7 -2.2 2.7
H 4.0 -0.2 2.3
H 3.4 -1.7 0.5

20
product, +46 kJ/mol relative to the reactant
C -0.1 -1.1 0.7
C -0.9 -0.1 -0.1
O -1.8 -0.5 -1.0
C -1.2 -1.0 -2.2
O -0.1 -1.1 -2.4
C -0.9 1.2 0.3
C -1.7 2.3 -0.4
N -0.3 1.5 1.5
C 0.7 0.7 1.6
C 1.1 -0.4 1.3
Si 2.9 -1.0 1.0
H -0.7 -1.7 1.4
H 0.3 -1.9 -0.1
H -2.0 -1.3 -2.8
H -1.5 2.4 -1.5
H -1.5 3.3 0.0
H -2.8 2.1 -0.3
H 3.2 -2.1 1.9
H 3.8 0.2 1.4
H 3.1 -1.3 -0.4

Changing bonds at start, saddle and product (Å; atoms numbered as listed): C1–C10 3.47, 2.06, 1.54